Computed activation energies (gas phase, no zero-point energy)

C=[C:1]1[O:2]C(CC)=C[CH:3](C)[O:4]1>>C=[C:1]=[O:4].CCC(/C=[CH:3]/C)=[O:2]
broken C1-O2, C3-O4
barrier 32.3 ± 0.4 kcal/mol

C=[C:1]1[O:2]C(CC)=C[CH:3](C)[O:4]1>>C=[C:1]=[O:4].CCC(/C=[CH:3]\C)=[O:2]
broken C1-O2, C3-O4
barrier 35.9 ± 0.4 kcal/mol

CCC1=C[CH:2]([CH3:3])[O:4]C(=[CH2:1])O1>>CC/C(=C/[CH:2]=[CH2:3])OC([CH3:1])=[O:4]
broken C2-O4, C3-H5; formed C1-H5
barrier 40.2 ± 0.6 kcal/mol

CC[C:3]1=C[CH:4](C)O[C:2](=[CH2:1])O1>>CC[C@:3]12C=[C:4](C)O[C@@:2]1([CH3:1])O2
broken C4-H5; formed C1-H5, C2-C3
barrier 76.4 ± 2.0 kcal/mol

C=C1OC(C)C=[C:2]([CH2:3]C)[O:1]1>>C=C(OC(C)C=[C:2]=[CH:3]C)[OH:1]
broken O1-C2, C3-H4; formed O1-H4
barrier 81.6 ± 0.4 kcal/mol

* * *

C=[C:1]=C(C(N)(CC)CC)[SH:2]>>C=[CH:1]C(C(N)(CC)CC)=[S:2]
broken S2-H3; formed C1-H3
barrier 46.9 ± 0.7 kcal/mol

C=[C:1]=[C:2](S)C(CC)(CC)[NH2:3]>>C=[CH:1][C:2]1(S)C(CC)(CC)[NH:3]1
broken N3-H4; formed C1-H4, C2-N3
barrier 55.0 ± 0.7 kcal/mol

C=C=[C:1](S)[C:2](N)(CC)[CH2:3]C>>C=C=[CH:1]S.CC/[C:2](N)=[CH:3]/C
broken C1-C2, C3-H4; formed C1-H4
barrier 65.5 ± 0.8 kcal/mol

C=C=C(S)[C:1](CC)([NH2:2])[CH2:3]C>>C=C=C(S)[C:1](CC)=[NH:2].C[CH3:3]
broken C1-C3, N2-H4; formed C3-H4
barrier 98.5 ± 0.7 kcal/mol

CCC(N)(C(S)=[C:2]=[CH2:1])[CH2:3]C>>CC[C@]1(N)C(S)=[CH:2][CH2:1][C@H:3]1C
broken C3-H4; formed C1-C3, C2-H4
barrier 104.7 ± 0.7 kcal/mol